Easiest reactions found, calculated (electronic energies, gas phase; reactants and products apart; closed-shell steps only; machine-learned potential)

CC(S)C=C=O.CSN(C)S
* CSN(C)S/C(O)=C/C(C)S, activation energy 1.18 ± 0.03 eV, energy change -0.88 ± 0.03 eV  (addition)
* C.CC(S)C(=C=O)SN(C)S, activation energy 3.34 ± 0.03 eV, energy change -0.31 ± 0.03 eV

C=C[C@H](P)[C@H](F)C(C)C
* C/C=C/P.CC(C)=CF, activation energy 2.63 ± 0.03 eV, energy change 0.96 ± 0.03 eV
* C=CC(P)C=C(C)C.F, activation energy 2.64 ± 0.03 eV, energy change 0.54 ± 0.03 eV  (loss of hydrogen fluoride)
* C[C@H]1C[C@@H](C)[C@H](P)[C@@H]1F, activation energy 4.11 ± 0.03 eV, energy change -0.75 ± 0.03 eV
* CC1(C)CC[C@H](P)[C@@H]1F, activation energy 4.41 ± 0.03 eV, energy change -0.74 ± 0.03 eV

O=C1CCCC1c1ccccc1
* OC1=C(c2ccccc2)CCC1, activation energy 3.17 ± 0.02 eV, energy change 0.25 ± 0.02 eV  ([1,3] hydrogen shift)
* CCCC(=C=O)c1ccccc1, activation energy 3.41 ± 0.02 eV, energy change 0.82 ± 0.02 eV
* C1=CC2=C3CCC[C@H]3O[C@@H]2C=C1, activation energy 3.44 ± 0.02 eV, energy change 1.85 ± 0.02 eV
* O=C[C@H]1CC[C@H]1c1ccccc1, activation energy 3.65 ± 0.02 eV, energy change 1.09 ± 0.02 eV
* O=CCC/C=C/c1ccccc1, activation energy 3.83 ± 0.02 eV, energy change 0.83 ± 0.02 eV

C=C(C)C1CCCC1=O
* C=C1C[C@]2(O)CCC[C@H]12, activation energy 2.76 ± 0.02 eV, energy change 0.75 ± 0.02 eV
* CC1=C2CCCC2OC1, activation energy 3.09 ± 0.02 eV, energy change 0.42 ± 0.02 eV
* C=C(C)C1CCC=C1O, activation energy 3.30 ± 0.02 eV, energy change 0.47 ± 0.02 eV  ([1,3] hydrogen shift)
* C=C(C)C1=C(O)CCC1, activation energy 3.33 ± 0.02 eV, energy change 0.26 ± 0.02 eV  ([1,3] hydrogen shift)
* C=C(C)C(=C=O)CCC, activation energy 3.71 ± 0.02 eV, energy change 0.76 ± 0.02 eV
* C=C(C)CCCC=C=O, activation energy 3.72 ± 0.02 eV, energy change 0.97 ± 0.02 eV
* C=C(C)/C=C/CCC=O, activation energy 3.81 ± 0.02 eV, energy change 0.78 ± 0.02 eV
* C=CC(C(=C)C)C(C)=O, activation energy 3.94 ± 0.09 eV, energy change 0.75 ± 0.02 eV
* C=C1CO[C@H]2CCC[C@@H]12, activation energy 4.08 ± 0.09 eV, energy change 0.30 ± 0.02 eV

CC1(Cl)CCOC(O)=N1
* CC1=NC(O)(Cl)OCC1, activation energy 1.32 ± 0.03 eV, energy change 0.45 ± 0.03 eV  ([1,3] shift of a group)
* CC1(Cl)CCOC(=O)N1, activation energy 1.45 ± 0.03 eV, energy change -0.55 ± 0.03 eV  ([1,3] hydrogen shift)
* C/C(Cl)=N/C(=O)O.C=C, activation energy 2.25 ± 0.03 eV, energy change 0.99 ± 0.03 eV  (retro-[4+2] cycloaddition)
* C/C(CCCl)=N/C(=O)O, activation energy 2.88 ± 0.03 eV, energy change -0.09 ± 0.03 eV
* C=CC(C)(Cl)NC(=O)O, activation energy 3.37 ± 0.03 eV, energy change -0.08 ± 0.03 eV

CCC#CC(=O)[SiH](C)O
* CCC#C[SiH](C)O.[C-]#[O+], activation energy 1.66 ± 0.03 eV, energy change -0.48 ± 0.03 eV  (loss of carbon monoxide)
* CC=C=C=C(O)[SiH](C)O, activation energy 2.64 ± 0.03 eV, energy change 0.47 ± 0.03 eV  ([1,5] hydrogen shift)
* CC=C=C=C=O.C[SiH2]O, activation energy 3.01 ± 0.03 eV, energy change 1.51 ± 0.03 eV
* C[SiH](O)C(O)=C=C1CC1, activation energy 3.33 ± 0.03 eV, energy change 1.02 ± 0.03 eV
* CCC1=CC(=O)[SiH](C)O1, activation energy 3.55 ± 0.03 eV, energy change -1.11 ± 0.03 eV